Isomers by computed energy, kcal/mol (gas phase, electronic energies; best shapes found; ±0.7 kcal/mol)

isomer,energy
CNC/C=C1/CCCC1C,0.0
C/C=C(\C=C\C)CCNC,12.2
C=CC/C(=C\C)CCNC,16.2
C=C[C@]1(CCNC)C[C@@H]1C,22.7
CNCC[C@]12C[C@H]1C[C@H]2C,27.1